Loss of acetylene, calculated (electronic energies, gas phase; products apart, ions in contact; closed-shell steps only; machine-learned potential)

(barrier, reaction energy; kcal/mol)
C#CC/C=C(/[O-])O>>C#C.C=CC(=O)[O-]  28.3 ± 0.3  -6.0 ± 0.3
C=COC(=C)Cl>>C#C.CC(=O)Cl  52.5 ± 0.4  +8.5 ± 0.4
C=CC(N=O)SCC>>C#C.CCS/C=N\O  62.6 ± 0.6  +21.4 ± 0.6
C#C[C@@]1(C)N[C@H]([SiH3])[C@H]1C=C>>C#C.C=C[C@H]1C(C)=N[C@@H]1[SiH3]  68.3 ± 0.8  +19.2 ± 0.7
C=CO[C@@H](C)[C@H](C)CC>>C#C.CC[C@@H](C)[C@H](C)O  82.0 ± 0.4  +34.0 ± 0.4
C=CO[C@@]1(C)C[C@]1(C)O>>C#C.C[C@]1(O)C[C@]1(C)O  82.6 ± 0.4  +33.4 ± 0.4